Computed reactions, easiest found (gas phase, no zero-point energy; products apart)

**NC(=O)[C@@H]1CC[C@H](c2cccs2)C1=O**
1. N=C(O)[C@@H]1CC[C@H](c2cccs2)C1=O; ΔE = 66 ± 4 kJ/mol, Ea = 205 ± 4 kJ/mol
2. NC(=O)C1=C(O)C(c2cccs2)CC1; ΔE = 5 ± 4 kJ/mol, Ea = 310 ± 4 kJ/mol
3. N=C1O[C@@H]2C=CS[C@H]2[C@H]2CC[C@@H]1C2=O; ΔE = 154 ± 4 kJ/mol, Ea = 341 ± 4 kJ/mol

**CC(=O)N[C@@H]1CC[C@H](C(N)=O)C1=O**
1. CC(=O)N[C@@H]1CC[C@H](C(=N)O)C1=O; ΔE = 68 ± 4 kJ/mol, Ea = 213 ± 4 kJ/mol
2. CC(=O)NC1CC/C(=C(/[NH3+])[O-])C1=O; ΔE = 83 ± 4 kJ/mol, Ea = 268 ± 4 kJ/mol
3. C.NC(=O)[C@H]1CC[C@@H](N=C=O)C1=O; ΔE = 72 ± 4 kJ/mol, Ea = 367 ± 4 kJ/mol
4. CCC(C(N)=O)C(=O)/C=N/C(C)=O; ΔE = 116 ± 4 kJ/mol, Ea = 425 ± 4 kJ/mol

**CC(=O)[C@@H]1CC[C@H]([C@@H]2CO2)C1=O**
1. CC(=O)C1CC/C(=C/CO)C1=O; ΔE = -54 ± 2 kJ/mol, Ea = 229 ± 2 kJ/mol
2. CC(=O)[C@H]1CC[C@@H](C(C)=O)C1=O; ΔE = -120 ± 2 kJ/mol, Ea = 256 ± 9 kJ/mol
3. CC(=O)C1=C(O)[C@@H]([C@@H]2CO2)CC1; ΔE = -5 ± 2 kJ/mol, Ea = 301 ± 2 kJ/mol
4. CC(=O)[C@@H]1CCC([C@@H]2CO2)=C1O; ΔE = 23 ± 2 kJ/mol, Ea = 330 ± 2 kJ/mol
5. CC(=O)/C=C\C[C@@H](C=O)[C@@H]1CO1; ΔE = 99 ± 2 kJ/mol, Ea = 379 ± 2 kJ/mol

**CS(=O)C1CCCC1=O**
1. C=S=O.OC1=CCCC1; ΔE = 121 ± 3 kJ/mol, Ea = 176 ± 3 kJ/mol
2. CSC1CCCC(=O)O1; ΔE = -88 ± 3 kJ/mol, Ea = 184 ± 3 kJ/mol
3. CS(=O)C1=C(O)CCC1; ΔE = 18 ± 3 kJ/mol, Ea = 186 ± 3 kJ/mol
4. CS(=O)C1CCC=C1O; ΔE = 45 ± 3 kJ/mol, Ea = 196 ± 3 kJ/mol
5. C[S+](O)C1=C([O-])CCC1; ΔE = 69 ± 3 kJ/mol, Ea = 197 ± 3 kJ/mol
6. [CH2-][S+](O)C1CCCC1=O; ΔE = 119 ± 3 kJ/mol, Ea = 219 ± 3 kJ/mol
7. [CH2-][S+]1OC2(O)CCCC12; ΔE = 119 ± 3 kJ/mol, Ea = 235 ± 3 kJ/mol
8. C[S+](O)[CH-]CCC=C=O; ΔE = 209 ± 3 kJ/mol, Ea = 245 ± 3 kJ/mol
9. C[S+]1C=C([O-])CCCO1; ΔE = 136 ± 3 kJ/mol, Ea = 353 ± 3 kJ/mol